Easiest calculated reactions found for O=C=CCC1CC1, by partner (gas phase, electronic energies; relative to separate molecules; closed-shell steps only; from a machine-learned potential)

- hydroxyborane → O=CC(BO)CC1CC1 (barrier 0.59 ± 0.03 eV, reaction energy -1.53 ± 0.03 eV)
- aniline → NC1=C[C@@H]2C=C[C@H]1C(=O)[C@@H]2CC1CC1 (barrier 1.73 ± 0.10 eV, reaction energy -0.25 ± 0.04 eV)
- methylenetrimethylphosphorane → C=P(C)(C)CC(=O)CCC1CC1 (barrier 2.55 ± 0.04 eV, reaction energy -1.32 ± 0.04 eV)
- ammonia → N/C(O)=C/CC1CC1 (barrier 1.08 ± 0.02 eV, reaction energy -0.60 ± 0.02 eV)
- furan → O=C1[C@@H]2C=C[C@@H](O2)[C@@H]1CC1CC1 (barrier 1.42 ± 0.02 eV, reaction energy -0.66 ± 0.02 eV)
- methanol → CO/C(O)=C/CC1CC1 (barrier 1.31 ± 0.02 eV, reaction energy -0.71 ± 0.02 eV)
- 1,3-butadiene → O=C1CC=CCC1CC1CC1 (barrier 1.35 ± 0.02 eV, reaction energy -2.07 ± 0.02 eV)
- formonitrile oxide → O=C1C=NOC1CC1CC1 (barrier 0.94 ± 0.03 eV, reaction energy -2.19 ± 0.03 eV)
- methyl vinyl ether → COCCC(=O)/C=C/C1CC1 (barrier 1.55 ± 0.09 eV, reaction energy -1.22 ± 0.02 eV)
- nitrone → CN(O)COC#CCC1CC1 (barrier 1.34 ± 0.03 eV, reaction energy +0.66 ± 0.03 eV)